Calculated reaction path (gas phase, electronic energies; from a machine-learned potential, ±0.6 kcal/mol)

C[C@@H]1OCC[C@@]2(CN2)O1 → C/N=C1/CCOC(C)O1

20
reactant, positions in Å
C 2.389 1.116 0.466
C 1.147 0.277 0.411
O 1.446 -0.922 -0.245
C 0.308 -1.769 -0.312
C -0.822 -1.061 -1.042
C -1.034 0.274 -0.391
C -2.062 0.526 0.643
N -2.192 1.044 -0.747
O 0.153 1.010 -0.285
H 2.171 2.073 0.933
H 3.155 0.599 1.040
H 2.750 1.282 -0.546
H 0.754 0.044 1.412
H 0.624 -2.670 -0.829
H -0.007 -2.038 0.703
H -0.547 -0.899 -2.085
H -1.742 -1.643 -1.008
H -1.805 1.233 1.420
H -2.780 -0.237 0.905
H -1.928 2.024 -0.763

20
transition state, 63.6 kcal/mol above the reactant
C 2.449 1.054 0.440
C 1.153 0.301 0.365
O 1.405 -0.969 -0.173
C 0.211 -1.728 -0.233
C -0.820 -1.012 -1.086
C -1.000 0.423 -0.623
C -1.990 0.669 0.560
N -1.997 1.190 -1.101
O 0.262 1.049 -0.436
H 2.277 2.044 0.857
H 3.155 0.514 1.066
H 2.859 1.155 -0.562
H 0.698 0.169 1.360
H 0.476 -2.697 -0.651
H -0.174 -1.882 0.783
H -0.473 -0.974 -2.118
H -1.781 -1.524 -1.061
H -1.460 1.208 1.336
H -2.572 -0.203 0.823
H -2.700 1.475 0.133

20
product, -16.1 kcal/mol relative to the reactant
C 2.354 0.913 0.678
C 1.215 -0.039 0.462
O 1.598 -1.008 -0.457
C 0.543 -1.937 -0.663
C -0.661 -1.210 -1.236
C -0.988 0.007 -0.423
C -2.438 1.605 0.503
N -2.179 0.381 -0.235
O 0.101 0.731 -0.001
H 2.054 1.699 1.367
H 3.205 0.377 1.090
H 2.633 1.355 -0.275
H 0.902 -0.530 1.393
H 0.919 -2.692 -1.347
H 0.292 -2.419 0.290
H -0.415 -0.879 -2.246
H -1.539 -1.849 -1.282
H -1.543 2.094 0.886
H -3.108 1.372 1.329
H -2.966 2.295 -0.155

Bond lengths, start to saddle to product (Å; atoms in order): C6-C7 1.48, 1.56, 2.35; N8-H20 1.01, 1.45, 2.07; C7-H20 2.06, 1.16, 1.09